Calculated reactions, lowest barriers found (gas phase, no zero-point energy; reactants and products apart; closed-shell steps only)

# NC1C=C=CCN1
1. C#C/C=C/N.C=N; Ea = 33.4 ± 0.5 kcal/mol, ΔE 8.3 ± 0.5 kcal/mol  (retro-[4+2] cycloaddition)
2. C=C=CC/N=C/N; Ea = 51.9 ± 0.6 kcal/mol, ΔE -19.5 ± 0.5 kcal/mol
3. N=CC=C=CCN; Ea = 56.6 ± 0.5 kcal/mol, ΔE -15.4 ± 0.5 kcal/mol
4. C1=CC=NCC=1.N; Ea = 60.4 ± 0.5 kcal/mol, ΔE 28.9 ± 0.5 kcal/mol  (loss of ammonia)
# CC(=O)[C@@H]1CC[C@H]1NSN=O
1. C=CC(C)=O.C=CNSN=O; Ea = 69.5 ± 2.1 kcal/mol, ΔE 22.4 ± 0.8 kcal/mol  (retro-[2+2] cycloaddition)
2. CCC(/C=N\SN=O)C(C)=O; Ea = 85.2 ± 0.8 kcal/mol, ΔE -3.0 ± 0.8 kcal/mol
# OC1=NCCN2C[SiH]12
1. O=C1NCCN2C[SiH]12; Ea = 33.2 ± 0.6 kcal/mol, ΔE -8.6 ± 0.6 kcal/mol  ([1,3] hydrogen shift)
2. OC1=NCC[NH+]2C[Si-]12; Ea = 39.1 ± 0.6 kcal/mol, ΔE 3.9 ± 0.6 kcal/mol  ([1,2] hydrogen shift)
3. C=NC/[SiH]=C(/O)N=C; Ea = 50.7 ± 0.6 kcal/mol, ΔE 39.1 ± 0.6 kcal/mol
4. O=C=NCCN1C[SiH2]1; Ea = 71.9 ± 0.6 kcal/mol, ΔE 0.1 ± 0.6 kcal/mol
# CC1(S)CC(C=S)=N1
1. C=C(C=S)/N=C(\C)S; Ea = 32.7 ± 0.6 kcal/mol, ΔE -7.3 ± 0.6 kcal/mol  (ring opening)
2. CC1([S-])CC(C=S)=[NH+]1; Ea = 35.8 ± 0.6 kcal/mol, ΔE 21.2 ± 2.1 kcal/mol  ([1,3] hydrogen shift)
3. C=C(C=S)/N=C(/C)S; Ea = 36.4 ± 0.6 kcal/mol, ΔE -7.1 ± 0.6 kcal/mol  (ring opening)
4. CC1=N/C(=C/SS)C1; Ea = 52.0 ± 0.6 kcal/mol, ΔE -2.3 ± 0.6 kcal/mol  ([1,5] shift of a group)
# CC(C)C1=CC(C=O)C1
1. C=C(/C=C\C=O)C(C)C; Ea = 29.5 ± 0.4 kcal/mol, ΔE -6.2 ± 0.4 kcal/mol  (ring opening)
2. CC(C)C1=C/C(=C/O)C1; Ea = 71.9 ± 0.4 kcal/mol, ΔE 8.3 ± 0.4 kcal/mol  ([1,3] hydrogen shift)
3. C=O.CC(C)=C1C=CC1; Ea = 84.3 ± 0.4 kcal/mol, ΔE 30.5 ± 0.4 kcal/mol  (loss of formaldehyde)
# C=C(C)O/C(=C/O)OC
1. C=C(C)OC(=O)C(C)O; Ea = 45.9 ± 2.0 kcal/mol, ΔE -37.7 ± 0.4 kcal/mol  ([1,3] shift of a group)
2. C#CC.COC(=O)CO; Ea = 47.3 ± 0.4 kcal/mol, ΔE 2.3 ± 0.4 kcal/mol
3. C=C=C.COC(=O)CO; Ea = 50.0 ± 0.4 kcal/mol, ΔE 3.7 ± 0.4 kcal/mol
4. COC1(C=O)OC1(C)C; Ea = 63.2 ± 0.4 kcal/mol, ΔE -6.5 ± 0.4 kcal/mol
5. CC(C)=O.COC#CO; Ea = 76.6 ± 0.4 kcal/mol, ΔE 39.8 ± 0.4 kcal/mol  (loss of acetone)
6. C#CC.CO/C(O)=C\O; Ea = 78.5 ± 0.4 kcal/mol, ΔE 31.8 ± 0.4 kcal/mol
# CC(=N)C(=N)N.CC(P)(Cl)CN
1. CC(=N)[C@@H](N)NP[C@@](C)(Cl)CN; Ea = 63.8 ± 0.9 kcal/mol, ΔE -9.0 ± 0.8 kcal/mol  (addition)
2. CC(=N)[C@@H](N)NP[C@](C)(Cl)CN; Ea = 69.6 ± 0.8 kcal/mol, ΔE -13.5 ± 0.8 kcal/mol  (addition)
# CC/C(=C/CO)SC
1. C.CCC(=S)/C=C/O; Ea = 66.2 ± 0.6 kcal/mol, ΔE 5.8 ± 0.6 kcal/mol  (loss of methane)
2. CC[C@@H](SC)[C@@H]1CO1; Ea = 74.1 ± 0.6 kcal/mol, ΔE 10.8 ± 0.6 kcal/mol
3. C=C/C(=C\C)SC.O; Ea = 77.2 ± 0.6 kcal/mol, ΔE 8.6 ± 0.6 kcal/mol  (loss of water)
4. C=C=C(CC)SC.O; Ea = 77.5 ± 0.6 kcal/mol, ΔE 20.8 ± 0.6 kcal/mol  (loss of water)
5. CCC(=S)C(C)CO; Ea = 80.3 ± 2.1 kcal/mol, ΔE -7.7 ± 0.6 kcal/mol  ([1,3] shift of a group)
6. CC=C=CCO.CS; Ea = 83.4 ± 0.6 kcal/mol, ΔE 34.6 ± 0.6 kcal/mol  (loss of methanethiol)